Calculated barriers for different R in [R]CC(=O)O with formic acid (addition) (gas phase, electronic energies; relative to separate molecules; lowest routes found; from a machine-learned potential)

R = fluoro: O=C(O)CF.O=CO → O=C(CF)OC(O)O

R,barrier / kJ/mol,reaction energy / kJ/mol
fluoro,54 ± 2,0 ± 2
dimethylphosphino,56 ± 3,0 ± 3
vinyl,58 ± 2,0 ± 2
hydroxy,58 ± 1,1 ± 1
methoxycarbonyl,58 ± 2,3 ± 2
2-oxopropyl,64 ± 2,4 ± 2
amino,64 ± 2,0 ± 2